Calculated relative energies of isomers, eV (electronic energies, gas phase; best shapes found; ±0.03 eV)

C=C1CC(OC(C)(C)C)=[O+]1  0.00
C#CCC(=[OH+])OC(C)(C)C  0.09
C#C/C=C(\[OH2+])OC(C)(C)C  1.95

---

CC1(C)SCOCS1  0.00
CC(C)SCOC=S  0.24
C=C(C)SCOCS  0.79
C[C-](C)[S+]1COCS1  1.67

---

C/C(O)=C1/C=CBC(C)N1  0.00
C=C1[BH2-]C(C)[NH+]=C1C(C)=O  0.54
BC(C)N/C(C#C)=C(\C)O  1.97
BC(C)N1C(=C)/C1=C(/C)O  2.91

---

C=C(C(C)=O)C(=C=N)NC  0.00
C=C1OC/C1=C(/C=N)NC  0.34
CNC(=C=C(C)OC)C#N  0.34
CNC(=C=N)C1=C(C)OC1  1.16
CNC1(C2=C(C)OC2)C=N1  1.66
CNC1=C2COC2(C)N[C]1  1.78

---

CNC(=S)C(=N)SC  0.00
CSC(=N)C(=S)CN  0.61
CSC(=N)C1(S)CN1  1.13
[CH2-]/[NH+]=C(\S)C(=N)SC  1.41

---

O[C@@H]1OSCC[Si@]1(O)CS  0.00
OC[Si@]1(CS)OSC[C@H]1O  0.68
O[C@@H]1CSO[C@@H](O)[Si@@H]1CS  2.06
O[C@@H]1OSC[C@@H]([OH2+])[Si-]1CS  4.75